Isomers by computed energy, kcal/mol (gas phase, no zero-point energy; best shapes found; from a machine-learned potential)

isomer,energy
CC1(C)CCC(C(=S)Br)CO1,0.0
CC1(C)CC/C(=C(/S)Br)CO1,5.2 ± 0.8
C=C(CCC(C)(C)O)C(=S)Br,10.3 ± 0.8

---

isomer,energy
CCC(C=O)C(C)C,0.0
CC/C=C(/O)C(C)C,5.2 ± 0.3
CC/C(=C/O)C(C)C,8.0 ± 0.3
CC[C@H]1[C@H](O)C1(C)C,16.2 ± 0.3
CC(C)C1(CO)CC1,16.9 ± 0.3

---

isomer,energy
C[C@H]1COC(=O)[C@@](O)(Cl)N1,0.0
CC1(N)CO/C(=C(/O)Cl)O1,28.8 ± 0.7
CC(=N)CO/C(O)=C(/O)Cl,34.4 ± 0.7
C=C(N)CO/C(O)=C(/O)Cl,41.1 ± 0.7

---

isomer,energy
C=C1NOC(=O)[SiH]1N,0.0
C#C[SiH](N)C(=O)ON,12.3 ± 0.6
C#C[Si@H](N)[C@@]1(O)NO1,32.7 ± 0.6
C#C/[Si](N)=C(\O)ON,59.9 ± 0.6

---

isomer,energy
C=CC(/C=C\C)=C(/C)CF,0.0
C=CC(/C=C/C)=C(\C)CF,0.9 ± 0.7
C=CC1=C[C@H](C)[C@]1(C)CF,3.9 ± 0.7
CC=C=CC(C)/C(C)=C\F,14.3 ± 0.7

---

isomer,energy
CC1=CC(=O)C(O)(Cl)O1,0.0
CC(=O)/C=C\OC(=O)Cl,5.0 ± 0.7
C/C(=C/C=O)OC(=O)Cl,7.3 ± 0.7